Computed reactions and barriers (gas phase, no zero-point energy; relative to separate molecules; products apart, ions in contact; closed-shell steps only; from a machine-learned potential)

reactant: N=C1C(=S)C2=C[CH:1]1[CH2:2][CH2:3][O:4]2
product: N=c1c(=S)c(=[O:4])c[cH:1]1.[CH2:2]=[CH2:3]
bonds: broken C1-C2, C3-O4
barrier: 72 ± 3 kJ/mol
reaction energy: -150 ± 3 kJ/mol

reactant: N=[C:1]1C2CCOC(=[CH:3]2)[C:2]1=S
product: N=[C:1]1[C@@H]2CCOC(=[C:2]=S)[C@@H:3]21
bonds: broken C1-C2; formed C1-C3
barrier: 148 ± 9 kJ/mol
reaction energy: -32 ± 3 kJ/mol

* * *

reactant: CC(C)(Cl)/C(CCF)=[C:1](/[NH2:2])[F:3]
product: CC(C)(Cl)C(CCF)=[C:1]=[NH:2].[FH:3]
bonds: broken C1-F3, N2-H4; formed F3-H4
barrier: 228 ± 3 kJ/mol
reaction energy: 80 ± 3 kJ/mol

reactant: CC(C)(Cl)/C(=C(/N)F)[CH2:1][CH2:2][F:3]
product: CC(C)(Cl)/C(=C(/N)F)[CH:1]=[CH2:2].[FH:3]
bonds: broken C1-H4, C2-F3; formed F3-H4
barrier: 251 ± 3 kJ/mol
reaction energy: 52 ± 3 kJ/mol

reactant: C[C:1](/C(CCF)=C(/N)F)([CH3:2])[Cl:3]
product: C[CH:1](/C(CCF)=C(/N)F)[CH2:2][Cl:3]
bonds: broken C1-Cl3, C2-H4; formed C1-H4, C2-Cl3
barrier: 274 ± 3 kJ/mol
reaction energy: 14 ± 3 kJ/mol

reactant: CC(C)(Cl)/C(=C(\F)[NH2:3])[CH2:1][CH2:2]F
product: CC(C)(Cl)C(C(F)=[NH:3])=[CH2:1].F[CH3:2]
bonds: broken C1-C2, N3-H4; formed C2-H4
barrier: 304 ± 3 kJ/mol
reaction energy: 70 ± 3 kJ/mol

* * *

reactant: CC[C@@:1](N)([C@H](C)[SH:3])[F:2]
product: CC[C@@:1]1(N)[C@H](C)[S:3]1.[FH:2]
bonds: broken C1-F2, S3-H4; formed C1-S3, F2-H4
barrier: 127 ± 2 kJ/mol
reaction energy: 68 ± 2 kJ/mol

reactant: CC[C@:1](N)([F:2])[C@H:3](C)S
product: CC/[C:1](N)=[C:3](\C)S.[FH:2]
bonds: broken C1-F2, C3-H4; formed F2-H4
barrier: 168 ± 2 kJ/mol
reaction energy: 73 ± 2 kJ/mol

reactant: CC[C@:1]([C@H](C)S)([NH2:2])[F:3]
product: CC[C:1](C(C)S)=[NH:2].[FH:3]
bonds: broken C1-F3, N2-H4; formed F3-H4
barrier: 172 ± 2 kJ/mol
reaction energy: 70 ± 2 kJ/mol

reactant: CC[C@](N)(F)[C@H:1]([CH3:2])[SH:3]
product: CCC(N)(F)[CH:1]=[CH2:2].[SH2:3]
bonds: broken C1-S3, C2-H4; formed S3-H4
barrier: 307 ± 3 kJ/mol
reaction energy: 100 ± 2 kJ/mol

reactant: C[C@H](S)[C@@:2](F)([CH2:1]C)[NH2:3]
product: CC(S)/[C:2](F)=[CH:1]\C.[NH3:3]
bonds: broken C1-H4, C2-N3; formed N3-H4
barrier: 352 ± 2 kJ/mol
reaction energy: 111 ± 2 kJ/mol

* * *

reactant: C/[CH:1]=C(/C(F)C[CH:3]=[O:4])[CH3:2]
product: C[C@@H:1]1C(=[CH2:2])[C@@H](F)C[C@@H:3]1[OH:4]
bonds: broken C2-H5; formed C1-C3, O4-H5
barrier: 180 ± 3 kJ/mol
reaction energy: -23 ± 3 kJ/mol

reactant: C/C(=[CH:1]\C)[CH:2](F)C[CH:3]=[O:4]
product: CC1=[C:2](F)C[CH2:3][O:4][CH:1]1C
bonds: broken C2-H5; formed C1-O4, C3-H5
barrier: 280 ± 3 kJ/mol
reaction energy: -24 ± 3 kJ/mol

* * *

reactant: ClCC(CC[NH2:3])[CH:2]=[NH:1]
product: ClC[C@H]1CC[NH:3][C@@H:2]1[NH2:1]
bonds: broken N3-H4; formed N1-H4, C2-N3
barrier: 188 ± 2 kJ/mol
reaction energy: -45 ± 2 kJ/mol

reactant: ClCC(CC[NH2:3])[CH:2]=[NH:1]
product: ClC[C@H]1CC[NH:3][C@H:2]1[NH2:1]
bonds: broken N3-H4; formed N1-H4, C2-N3
barrier: 201 ± 2 kJ/mol
reaction energy: -45 ± 2 kJ/mol

reactant: N=CC(CC[NH2:3])[CH2:1][Cl:2]
product: N=CC1CC[NH2+:3][CH2:1]1.[Cl-:2]
bonds: broken C1-Cl2; formed C1-N3
barrier: 236 ± 2 kJ/mol
reaction energy: -20 ± 2 kJ/mol

reactant: N=CC(CCl)[CH2:1][CH2:2][NH2:3]
product: N=CC(CCl)[CH:1]=[CH2:2].[NH3:3]
bonds: broken C1-H4, C2-N3; formed N3-H4
barrier: 289 ± 2 kJ/mol
reaction energy: 61 ± 2 kJ/mol

reactant: NCC[CH:2](C=[NH:1])CCl
product: NCC/[C:2](=C/[NH2:1])CCl
bonds: broken C2-H3; formed N1-H3
barrier: 388 ± 2 kJ/mol
reaction energy: 0 ± 2 kJ/mol

reactant: NCC[CH:3](CCl)[CH:2]=[NH:1]
product: NCC[CH2:3]CCl.[N:1]#[CH:2]
bonds: broken N1-H4, C2-C3; formed C3-H4
barrier: 420 ± 2 kJ/mol
reaction energy: 34 ± 2 kJ/mol

* * *

reactant: NC(=[O:1])[CH2:2]O.NN1[SiH2][C:3]1=[O:4]
product: N/C([O:1][C:3]1([OH:4])[SiH2]N1N)=[CH:2]/O
bonds: broken C2-H5; formed O1-C3, H5-O4
barrier: 203 ± 3 kJ/mol
reaction energy: 113 ± 3 kJ/mol